Easiest reactions found, calculated (gas phase, electronic energies; products apart; closed-shell steps only; machine-learned potential)

Start: C[Si@H]1C=C(O)[C@@](SN)(SCl)O1

| product | reaction energy (eV) | barrier (eV) | kind |
|---|---|---|---|
| C[SiH](C=C=O)OC(=S)SN.Cl | 0.20 ± 0.03 | 2.01 ± 0.04 | loss of hydrogen chloride |
| C[Si@H]1CC(=O)[C@@](SN)(SCl)O1 | -0.13 ± 0.03 | 2.84 ± 0.03 | [1,3] hydrogen shift |
| C[Si@H]1C[C@]2(O)NS[C@]2(SCl)O1 | 0.25 ± 0.03 | 3.04 ± 0.03 |  |
| C[Si@]1(Cl)C[C@@]2(O)S[C@@]2(SN)O1 | -1.72 ± 0.03 | 3.62 ± 0.04 |  |

Start: O=C=NC(S)S

| product | reaction energy (eV) | barrier (eV) | kind |
|---|---|---|---|
| N#CO.S=CS | 1.34 ± 0.02 | 1.85 ± 0.02 |  |
| O=C=NC=S.S | 0.58 ± 0.02 | 1.94 ± 0.02 | loss of hydrogen sulfide |
| N=C=O.S=CS | 0.27 ± 0.02 | 2.13 ± 0.02 | loss of isocyanic acid |

Start: CC1ON=C(N)C(=O)CS1

| product | reaction energy (eV) | barrier (eV) | kind |
|---|---|---|---|
| CC=O.NC1=NSCC1=O | -0.87 ± 0.03 | 2.02 ± 0.09 | loss of acetaldehyde |
| CC1ONC(=N)C(=O)CS1 | 0.30 ± 0.03 | 2.26 ± 0.03 | [1,3] hydrogen shift |
| C=CO/N=C(/N)C(=O)CS | 0.81 ± 0.03 | 2.41 ± 0.03 |  |
| C=C(O)/C(N)=N\OC(C)=S | 0.51 ± 0.03 | 2.60 ± 0.03 |  |
| C=CSCC(=O)/C(N)=N\O | 0.61 ± 0.03 | 2.76 ± 0.04 |  |
| C=CSCC(=O)C(N)N=O | 1.45 ± 0.03 | 2.90 ± 0.03 |  |

Start: C=C/C(C(=S)C(=O)F)=C(\N)O

| product | reaction energy (eV) | barrier (eV) | kind |
|---|---|---|---|
| C=CC1=C(C(=O)F)SC1(N)O | 0.13 ± 0.03 | 0.91 ± 0.03 | ring closure (ring of 4) |
| C/C=C(\C(=N)O)C(=S)C(=O)F | -0.07 ± 0.03 | 1.26 ± 0.04 | [1,5] hydrogen shift |
| C=C[C@]1(C(N)=O)C(=S)[C@]1(O)F | 1.08 ± 0.03 | 1.39 ± 0.03 |  |
| C=C/C(C(=S)C(=O)F)=C(\[NH3+])[O-] | 0.60 ± 0.03 | 1.66 ± 0.03 | [1,3] hydrogen shift |
| C=C/C(C(=N)[OH2+])=C(\[S-])C(=O)F | 2.11 ± 0.04 | 2.44 ± 0.04 | [1,3] hydrogen shift |

Start: C=C(Br)C(C)CCC

| product | reaction energy (eV) | barrier (eV) | kind |
|---|---|---|---|
| C/C=C(\C)Br.C=CC | 1.02 ± 0.02 | 2.56 ± 0.02 | loss of propene |
| Br.C#CC(C)CCC | 1.43 ± 0.03 | 2.79 ± 0.02 | loss of hydrogen bromide |
| Br.C=C=C(C)CCC | 1.34 ± 0.03 | 2.85 ± 0.02 | loss of hydrogen bromide |
| C[C@@H]1C[C@H](Br)[C@H](C)C1 | -0.67 ± 0.02 | 4.78 ± 0.03 |  |

Start: C/C=C1/CCC(S)C1

| product | reaction energy (eV) | barrier (eV) | kind |
|---|---|---|---|
| C=C(CC)CCC=S | 0.74 ± 0.02 | 2.00 ± 0.03 |  |
| C=C(CC)C/C=C/S | 0.75 ± 0.02 | 3.37 ± 0.09 |  |